Partners for NC1C=CCC1: lowest calculated barriers found (gas phase, electronic energies; relative to separate molecules; closed-shell steps only; ±3 kJ/mol)

barrier and reaction energy in kJ/mol
hydroxyborane → N[C@@H]1CCC[C@H]1BO   50   -125
vinyl alcohol → N[C@@H]1CC[C@H](CC=O)C1   108   -125
pyridine → N[C@@H]1CC[C@H]2[C@H]3C=C[C@H](N=C3)[C@H]21   135   -25
methylenetrimethylphosphorane → C=P(C)(C)C[C@@H]1CCC[C@@H]1N   136   -88
methanol → CO[C@@H]1CC[C@@H](N)C1   221   -68
trimethylamine → C[C@@H]1[C@H](N(C)C)CC[C@@H]1N   336   -99